Loss of carbon monoxide, calculated barrier and reaction energy (electronic energies, gas phase; products apart; closed-shell steps only)

barrier, reaction energy in kJ/mol
CC(C)(F)SC(=O)Br | CC(C)(F)SBr.[C-]#[O+] | 270 ± 9 | +43 ± 2
CCC(C)(CC)C(C)C(=O)Cl | CCC(C)(CC)C(C)Cl.[C-]#[O+] | 294 ± 3 | +41 ± 3
CC1OC(=O)SCC1=O | CC1OSCC1=O.[C-]#[O+] | 325 ± 3 | +119 ± 3
C#C[C@@H](C)[C@@H](C)C(=O)F | C#C[C@@H](C)[C@@H](C)F.[C-]#[O+] | 382 ± 3 | +73 ± 3